Easiest reactions found, calculated (gas phase, electronic energies; products apart; machine-learned potential)

Reactions of CN(O)/C(CCNN)=N\O
→ C/N=C(\CCNN)N=O.O: energy change -6 ± 1 kcal/mol, Ea = 34 ± 1 kcal/mol  (loss of water)
→ C/N=C(/CCNN)N=O.O: energy change -6 ± 2 kcal/mol, Ea = 44 ± 1 kcal/mol  (loss of water)
→ C=N/C(CCNN)=N\O.O: energy change -22 ± 1 kcal/mol, Ea = 61 ± 1 kcal/mol  (loss of water)
→ C=C/C(=N/O)N(C)O.NN: energy change 21 ± 1 kcal/mol, Ea = 64 ± 1 kcal/mol
→ CN(O)/C(=C\CNN)NO: energy change 15 ± 1 kcal/mol, Ea = 64 ± 1 kcal/mol  ([1,3] hydrogen shift)
→ C.NNCC/C(N=O)=N\O: energy change 19 ± 1 kcal/mol, Ea = 68 ± 2 kcal/mol  (loss of methane)
→ CN(O)/C(CC=N)=N\O.N: energy change -12 ± 1 kcal/mol, Ea = 74 ± 1 kcal/mol  (loss of ammonia)
→ CN=O.NNCC/C=N/O: energy change 25 ± 1 kcal/mol, Ea = 76 ± 1 kcal/mol
→ CN(O)C1(NO)CCN1N: energy change 8 ± 1 kcal/mol, Ea = 79 ± 1 kcal/mol
Reactions of CC1(N)CCC(=N)NC1
→ CC1(N)CCC(N)=NC1: energy change -1 ± 1 kcal/mol, Ea = 45 ± 1 kcal/mol  ([1,3] hydrogen shift)
→ CC1(N)CC=C(N)NC1: energy change 8 ± 1 kcal/mol, Ea = 68 ± 1 kcal/mol  ([1,3] hydrogen shift)
→ CC1(CN)CCC(=N)N1: energy change 2 ± 1 kcal/mol, Ea = 70 ± 1 kcal/mol
→ CC(N)(CN)CCC#N: energy change 8 ± 1 kcal/mol, Ea = 71 ± 1 kcal/mol
→ CC1=CNC(=N)CC1.N: energy change 11 ± 1 kcal/mol, Ea = 72 ± 1 kcal/mol  (loss of ammonia)
→ C[C@]12CC[C@](N)(NC1)N2: energy change 5 ± 1 kcal/mol, Ea = 74 ± 1 kcal/mol
→ CCC(=N)NCC(C)=N: energy change 10 ± 1 kcal/mol, Ea = 107 ± 1 kcal/mol
Reactions of CN(C)C1=CNS1
→ CN(C)C(=S)C=N: energy change -32 ± 1 kcal/mol, Ea = 21 ± 2 kcal/mol  (ring opening)
Reactions of C=C1OP1C
→ C=C=[P+](C)[O-]: energy change -1 ± 1 kcal/mol, Ea = 38 ± 1 kcal/mol  (ring opening)
→ C=PC(=C)O: energy change 0 ± 1 kcal/mol, Ea = 55 ± 1 kcal/mol
→ C#CP(C)O: energy change -8 ± 1 kcal/mol, Ea = 57 ± 1 kcal/mol